Calculated start, saddle point and product (gas phase, no zero-point energy; ±3 kJ/mol)

CCC/C(Cl)=[O+]/COC → C=[O+]COC(Cl)CCC ([1,5] hydrogen shift)

Start (Å)
C 1.36 1.39 -0.76
C 1.33 -0.03 -0.33
O 0.35 -0.52 0.23
Cl 2.73 -0.96 -0.60
C -0.01 2.07 -0.79
C -0.90 1.54 -1.91
H 2.04 1.88 -0.05
H 1.86 1.44 -1.72
H 0.16 3.13 -0.92
H -0.50 1.95 0.18
H -1.85 2.06 -1.91
H -0.43 1.69 -2.88
H -1.11 0.48 -1.79
C 0.28 -2.10 0.73
O -0.96 -2.32 1.08
C -1.35 -1.83 2.38
H 0.55 -2.63 -0.17
H 1.02 -2.08 1.52
H -1.40 -0.75 2.36
H -0.63 -2.17 3.13
H -2.32 -2.26 2.58

Saddle point (Å), 126 kJ/mol above the start
C 0.93 1.29 -0.13
C 1.02 -0.17 0.24
O 0.48 -1.00 -0.68
Cl 2.61 -0.68 0.82
C -0.49 1.83 -0.27
C -1.22 1.43 -1.54
H 1.47 1.84 0.65
H 1.49 1.41 -1.06
H -0.41 2.91 -0.23
H -1.08 1.54 0.61
H -2.17 1.95 -1.61
H -0.63 1.70 -2.42
H -1.42 0.36 -1.59
C 0.18 -2.29 -0.22
O -0.81 -2.06 0.80
C -0.33 -1.45 1.84
H -0.30 -2.83 -1.02
H 1.05 -2.79 0.21
H 0.32 -0.27 1.24
H 0.62 -1.78 2.26
H -1.07 -0.96 2.46

Product (Å), 82 kJ/mol from the start
C 0.93 1.46 -0.26
C 0.61 0.26 0.59
O -0.10 -0.71 -0.21
Cl 2.08 -0.44 1.31
C -0.29 2.20 -0.79
C -0.93 1.60 -2.04
H 1.52 2.12 0.37
H 1.58 1.13 -1.08
H 0.03 3.22 -1.02
H -1.04 2.30 0.00
H -1.70 2.26 -2.42
H -0.19 1.47 -2.82
H -1.39 0.64 -1.84
C -0.02 -1.99 0.05
O -0.86 -2.28 1.44
C -0.27 -2.78 2.39
H -0.60 -2.58 -0.65
H 0.96 -2.39 0.32
H -0.05 0.51 1.42
H 0.79 -3.05 2.33
H -0.84 -2.94 3.31

Bond lengths, start to saddle to product (Å; atoms in order): C16–H19 1.09, 1.48, 3.44; C2–H19 3.91, 1.23, 1.09